Lowest calculated barriers found (gas phase, no zero-point energy; relative to separate molecules; products apart, ions in contact)

Start: N=C=NCCl.[SiH4]
→ [SiH3]N/C=N/CCl: activation energy 143 ± 2 kJ/mol; ΔE -179 ± 2 kJ/mol  (addition)

* * *

Start: C#CC1=CC(=O)NC1=O.c1ccoc1
→ C#C[C@]12C(=O)NC(=O)[C@H]1[C@@H]1C=C[C@H]2O1: activation energy 61 ± 4 kJ/mol; ΔE -60 ± 4 kJ/mol  ([4+2] cycloaddition)
→ O=C1NC(=O)[C@H]2C1=C=C[C@@H]1OC=C[C@H]21: activation energy 120 ± 4 kJ/mol; ΔE -17 ± 4 kJ/mol  ([4+2] cycloaddition)
→ C#CC1=CC(OC2C=COC2)=NC1=O: activation energy 196 ± 4 kJ/mol; ΔE 78 ± 4 kJ/mol  (addition)
→ C#C[C@]12C=C(NC1=O)O[C@@H]1OC=C[C@@H]12: activation energy 299 ± 4 kJ/mol; ΔE 266 ± 4 kJ/mol  ([4+2] cycloaddition)

* * *

Start: CNC(N)=C=C(Cl)N=O
→ CNC(N)=C=C=[N+]=O.[Cl-]: activation energy 135 ± 9 kJ/mol; ΔE 28 ± 3 kJ/mol  (dissociation)
→ C/N=C(\N)C1=C(Cl)N1O: activation energy 142 ± 3 kJ/mol; ΔE 67 ± 3 kJ/mol
→ C/N=C(N)/C=C(\Cl)N=O: activation energy 149 ± 3 kJ/mol; ΔE -95 ± 3 kJ/mol  ([1,3] hydrogen shift)
→ C[N-]C([NH3+])=C=C(Cl)N=O: activation energy 213 ± 3 kJ/mol; ΔE 143 ± 3 kJ/mol  ([1,3] hydrogen shift)
→ C[NH2+]C([NH-])=C=C(Cl)N=O: activation energy 213 ± 3 kJ/mol; ΔE 140 ± 3 kJ/mol  ([1,3] hydrogen shift)

* * *

Start: C[C@H]1/C(=C(\F)C#CCl)[C@@H]1Cl
→ CC1C=C1C(F)=C=C(Cl)Cl: activation energy 223 ± 3 kJ/mol; ΔE 49 ± 3 kJ/mol  ([1,5] shift of a group)
→ CC1C(Cl)=C1C(F)=C=CCl: activation energy 234 ± 3 kJ/mol; ΔE 37 ± 3 kJ/mol  ([1,5] hydrogen shift)
→ CC1=CC/1=C(/F)C#CCl.Cl: activation energy 294 ± 9 kJ/mol; ΔE 126 ± 3 kJ/mol  (loss of hydrogen chloride)
→ CC1=C(C(F)=C=CCl)C1Cl: activation energy 302 ± 3 kJ/mol; ΔE -1 ± 3 kJ/mol  ([1,5] hydrogen shift)
→ FC(=C=CCl)[C@@]12C[C@@H]1[C@H]2Cl: activation energy 333 ± 3 kJ/mol; ΔE 11 ± 3 kJ/mol

* * *

Start: C=[N+](C)[O-].O=C1C=C(CCl)C(=O)N1
→ CN1C[C@H]2C(=O)NC(=O)[C@@]2(CCl)O1: activation energy 28 ± 4 kJ/mol; ΔE -142 ± 4 kJ/mol  ([3+2] cycloaddition)
→ CN1C[C@]2(CCl)C(=O)NC(=O)[C@@H]2O1: activation energy 88 ± 9 kJ/mol; ΔE -134 ± 4 kJ/mol  ([3+2] cycloaddition)
→ CN1CNC(=O)/C(CCl)=C\C(=O)O1: activation energy 143 ± 4 kJ/mol; ΔE -23 ± 4 kJ/mol

* * *

Start: C[Si@]1(Cl)N=CN2C[C@@]21S
→ C[Si]1(Cl)N=CNCC1=S: activation energy 154 ± 3 kJ/mol; ΔE -88 ± 3 kJ/mol
→ C[Si]1(Cl)CC(S)=NC=N1: activation energy 181 ± 3 kJ/mol; ΔE -101 ± 3 kJ/mol
→ [CH2-][N+]1=C(S)[Si](C)(Cl)N=C1: activation energy 190 ± 9 kJ/mol; ΔE 45 ± 3 kJ/mol  (ring opening)
→ C[Si]1(Cl)NC=NCC1=S: activation energy 215 ± 3 kJ/mol; ΔE -95 ± 3 kJ/mol